Substituent effects on [R]C(CO)COC(C)=O (loss of formaldehyde), computed (gas phase, electronic energies; products apart; closed-shell steps only; lowest routes found)

R = chloro: CC(=O)OCC(Cl)CO → C=O.CC(=O)OCCCl

| R | barrier (kJ/mol) | reaction energy (kJ/mol) |
|---|---|---|
| H | 396 ± 1 | 77 ± 1 |
| carboxymethyl | 403 ± 2 | 78 ± 2 |
| bromo | 417 ± 3 | 90 ± 3 |
| methoxymethyl | 402 ± 2 | 83 ± 2 |
| chloro | 414 ± 3 | 91 ± 3 |
| methyl | 392 ± 2 | 83 ± 2 |